Isomers, calculated energies in kJ/mol (gas phase, electronic energies; best shapes found; from a machine-learned potential)

COC1O[BH2-][n+]2ccccc21 < BN1C=CCC=C1C(=O)OC < [BH3-][n+]1ccccc1C(=O)OC < COC1(O)[BH2-][N+]2=CC=CC=C21
0, 74 ± 3, 91 ± 3, 144 ± 3

---

C=C(Br)C(=O)F < FC1=C(Br)CO1 < F/C(Br)=C1/CO1 < FC1=[O+][CH-]C1Br
0, 174 ± 2, 233 ± 2, 352 ± 9